Loss of hydrogen chloride: 15 computed examples (electronic energies, gas phase; products apart; closed-shell steps only; machine-learned potential, ±0.6 kcal/mol)

barrier, reaction energy in kcal/mol
NC(O)(Cl)NCCP>>Cl.NC(=O)NCCP  4  -13
CC(C)C1(Cl)CCO1>>CC(C)C1=CCO1.Cl  38  26
N=C=C=C(Cl)CN>>Cl.N#CC#CCN  41  -6
CC/C(F)=C(/[SiH3])CCl>>C=C([SiH3])/C(F)=C/C.Cl  42  15
OC1(C/N=C(/F)Cl)CO1>>Cl.FC1=NCC2(CO2)O1  46  2
COCC=C=CCCl>>C=CC#CCOC.Cl  51  17
OCC=C=CCCl>>C=CC#CCO.Cl  52  17
C/N=C\C#COC(C)Cl>>C=COC#C/C=N\C.Cl  55  21
F[C@@]1(Cl)CC[C@@H]2CC[C@H]1O2>>Cl.FC1=CC[C@@H]2CC[C@H]1O2  57  23
FC(F)(F)C=C=CCCl>>C=CC#CC(F)(F)F.Cl  57  21
Cl[C@@H]1CC2=N[C@@H](C1)OC2>>C1=CC2N=C(C1)CO2.Cl  58  17
COCC=C=CCl>>C#C/C=C\OC.Cl  59  11
C=CC/N=C1/OCC(Cl)C1=C>>C=CC/N=C1/OC=CC1=C.Cl  60  11
CC/C=C(\Cl)CC>>CC=C=CCC.Cl  66  31
C/C(Cl)=C(/[C@@H](C)O)[C@@]1(N)CO1>>C=C=C([C@@H](C)O)[C@@]1(N)CO1.Cl  67  31